Calculated start, saddle point and product (electronic energies, gas phase; ±2 kJ/mol)

CC(CN)SCN → CC(=S)CN.CN (loss of methylamine)

Reactant (Å):
C -0.54 -1.52 -1.48
C -0.28 -0.58 -0.32
C 0.82 -1.10 0.62
N 0.51 -2.32 1.34
S 0.18 1.04 -1.00
C -0.16 2.13 0.43
N 0.18 3.50 0.18
H 0.35 -1.62 -2.10
H -0.82 -2.51 -1.12
H -1.35 -1.15 -2.11
H -1.20 -0.44 0.26
H 1.07 -0.33 1.35
H 1.72 -1.27 0.02
H 0.32 -3.09 0.71
H -0.31 -2.20 1.92
H 0.42 1.77 1.29
H -1.22 2.05 0.67
H 1.16 3.60 -0.05
H -0.35 3.86 -0.61

Transition state (Å), 243 kJ/mol above it:
C -0.37 -1.26 -1.45
C 0.56 -0.33 -0.68
C 1.44 -1.06 0.35
N 0.75 -1.87 1.35
S 1.40 0.86 -1.63
C -0.56 1.88 0.23
N -1.39 2.57 1.02
H 0.21 -1.95 -2.05
H -1.02 -1.84 -0.79
H -1.00 -0.68 -2.13
H -0.19 0.29 0.03
H 2.04 -0.31 0.87
H 2.13 -1.71 -0.19
H 0.26 -2.64 0.92
H 0.05 -1.32 1.84
H 0.50 1.90 0.45
H -0.83 1.75 -0.81
H -1.11 2.85 1.94
H -2.35 2.71 0.76

Product (Å), at +76 kJ/mol:
C 0.00 -1.27 -1.78
C 1.15 -0.48 -1.22
C 1.89 -1.12 -0.06
N 1.06 -1.65 1.02
S 1.60 0.96 -1.82
C -1.09 1.74 0.71
N -1.98 2.51 1.57
H 0.29 -2.31 -1.91
H -0.83 -1.25 -1.08
H -0.33 -0.85 -2.73
H -1.15 0.65 0.83
H 2.59 -0.40 0.35
H 2.48 -1.95 -0.47
H 0.46 -2.39 0.69
H 0.47 -0.93 1.40
H -0.06 2.04 0.89
H -1.30 1.97 -0.34
H -1.77 2.32 2.54
H -2.94 2.24 1.42

Bond lengths, start to saddle to product (Å; atoms in order): C2–H11 1.09, 1.20, 3.28; S5–C6 1.83, 2.88, 3.77; C6–H11 2.77, 1.65, 1.10